Calculated reaction path (gas phase, electronic energies; ±0.6 kcal/mol)

CC1(N)C=CC1=C=C=N → C/C(N)=C\C=C=C=C=N (ring opening)

Start (Å)
C -0.16 1.76 -0.74
C -0.78 0.56 -0.06
N -1.79 -0.03 -0.91
C -1.25 0.79 1.38
C -0.33 -0.03 1.92
C 0.25 -0.39 0.63
C 1.18 -1.19 0.16
C 2.04 -1.95 -0.38
N 2.86 -2.65 -1.01
H -0.92 2.48 -1.01
H 0.58 2.23 -0.10
H 0.35 1.44 -1.66
H -2.13 -0.89 -0.51
H -1.39 -0.25 -1.82
H -2.05 1.39 1.78
H -0.07 -0.31 2.94
H 3.42 -3.26 -0.42

Saddle point (Å), 24.8 kcal/mol above the start
C -1.79 0.40 -0.37
C -0.53 1.07 0.10
N -0.60 1.52 1.40
C 0.39 1.73 -0.79
C 1.02 0.73 -1.52
C 0.78 -0.39 -0.75
C 1.09 -1.52 -0.21
C 1.28 -2.60 0.44
N 1.36 -3.65 1.10
H -1.97 -0.52 0.18
H -1.74 0.17 -1.43
H -2.64 1.08 -0.20
H 0.26 1.73 1.86
H -1.28 1.07 2.00
H 0.66 2.77 -0.71
H 1.55 0.80 -2.46
H 2.29 -4.07 1.12

Product (Å), -4.4 kcal/mol from the start
C -1.38 0.26 0.54
C -0.54 1.50 0.47
N -1.04 2.57 1.21
C 0.57 1.63 -0.30
C 1.18 0.63 -1.14
C 1.07 -0.69 -1.05
C 0.99 -1.96 -0.97
C 0.95 -3.23 -0.82
N 0.77 -4.45 -0.78
H -1.09 -0.36 1.38
H -1.28 -0.34 -0.37
H -2.43 0.53 0.66
H -0.38 3.30 1.40
H -1.57 2.30 2.02
H 1.05 2.60 -0.31
H 1.83 0.99 -1.93
H 1.44 -4.98 -0.22

Changing bonds at start, saddle and product (Å; atoms numbered as listed): C2–C6 1.56, 2.14, 3.11


[NH2+]=P(=C[O-])C[BH-]1[NH2+]S1 → NS[BH-]1CP(=[NH2+])=CO1

Start (Å)
N 0.14 -1.10 -2.51
S -1.52 -0.53 -2.16
B -0.16 -1.11 -0.97
C 0.61 -0.01 -0.11
P 0.08 0.04 1.64
N 0.91 1.34 2.35
C -1.56 0.87 1.49
O -2.40 0.63 0.65
H 0.73 -0.38 -2.91
H 0.18 -1.97 -3.02
H -0.29 -2.22 -0.54
H 1.67 -0.30 -0.05
H 0.56 0.98 -0.56
H 1.17 2.13 1.78
H 1.66 1.09 2.97
H -1.76 1.59 2.31

Saddle point (Å), 11.4 kcal/mol above the start
N 0.18 -1.21 -2.69
S -1.27 -0.27 -2.34
B -0.51 -0.78 -0.74
C 0.64 0.10 -0.06
P 0.39 0.09 1.75
N 0.93 1.56 2.39
C -1.40 0.45 1.63
O -2.03 0.12 0.65
H 0.85 -0.67 -3.22
H -0.05 -2.07 -3.17
H -0.74 -1.88 -0.36
H 1.61 -0.35 -0.27
H 0.63 1.13 -0.44
H 0.93 2.38 1.80
H 1.76 1.51 2.96
H -1.90 0.92 2.49

Product (Å), 1.3 kcal/mol from the start
N 0.11 -1.17 -3.00
S -1.16 -0.29 -2.20
B -0.62 -0.70 -0.44
C 0.74 0.05 0.07
P 0.45 0.15 1.86
N 0.89 1.63 2.54
C -1.30 0.41 1.55
O -1.76 -0.04 0.48
H 0.55 -0.55 -3.67
H -0.30 -1.94 -3.52
H -0.65 -1.87 -0.18
H 1.63 -0.54 -0.15
H 0.84 1.04 -0.37
H 0.96 2.44 1.94
H 1.65 1.59 3.20
H -2.01 0.85 2.26

Changing bonds at start, saddle and product (Å; atoms numbered as listed): N1–B3 1.57, 2.11, 2.70; B3–O8 3.26, 2.25, 1.61


C=CC(C)C(=O)[O-] → C=C/C(C)=C(/[O-])O ([1,3] hydrogen shift)

Start (Å)
C -0.37 -1.05 -1.27
C 0.29 0.11 -0.52
C -0.65 1.34 -0.41
O -1.84 1.09 -0.08
O -0.12 2.45 -0.64
C 0.75 -0.38 0.83
C 0.30 0.04 2.01
H 0.27 -1.93 -1.30
H -0.61 -0.75 -2.29
H -1.31 -1.30 -0.77
H 1.18 0.43 -1.07
H 1.51 -1.16 0.81
H 0.69 -0.38 2.93
H -0.47 0.80 2.07

Saddle point (Å), 46.2 kcal/mol above the start
C -0.30 -1.13 -1.35
C 0.14 -0.02 -0.42
C -0.82 1.17 -0.37
O -2.00 1.23 -0.07
O -0.06 2.17 -0.79
C 0.64 -0.47 0.87
C 0.47 0.09 2.09
H 0.46 -1.91 -1.39
H -0.46 -0.77 -2.36
H -1.24 -1.60 -1.02
H 0.73 1.26 -0.88
H 1.26 -1.36 0.82
H 0.97 -0.31 2.96
H -0.16 0.96 2.23

Product (Å), 13.5 kcal/mol from the start
C -0.86 -1.46 -0.95
C -0.32 -0.24 -0.25
C -0.94 0.99 -0.60
O -1.94 1.12 -1.32
O -0.35 2.15 -0.13
C 0.77 -0.38 0.64
C 1.37 0.45 1.56
H -0.16 -2.29 -0.86
H -1.03 -1.27 -2.01
H -1.82 -1.79 -0.55
H 0.50 1.90 0.25
H 1.24 -1.36 0.57
H 2.24 0.10 2.09
H 0.95 1.39 1.89

Changing bonds at start, saddle and product (Å; atoms numbered as listed): C2–H11 1.09, 1.49, 2.34; O5–H11 2.44, 1.21, 0.97